Isomers, calculated energies in kJ/mol (gas phase, electronic energies; best shapes found; ±2 kJ/mol)

isomer,energy
CC(N)(F)C1=CCCC1,0
C[C@](N)(F)[C@H]1C=CCC1,2
C=CC(C=C)C(C)(N)F,79

---

isomer,energy
OC1=C(F)C=CC1,0
C=C1C=CC1(O)F,85
O[C@]12C[C@H]1C=C2F,197

---

isomer,energy
CCC(S)(CC)C(C)=O,0
CCC(C)(CS)C(C)=O,1
C=C(O)C(S)(CC)CC,50

---

isomer,energy
C=C1N=C(C)[C]N1O,0
CC#CN(O)C1=NC1,170
CC=C=[N+]([O-])C1=NC1,224